Computed activation energies (gas phase, electronic energies; relative to separate molecules; closed-shell steps only)

Reactions of NC(OCO)OCO
  C=O.C=O.NC=O.O   barrier 40.5 ± 0.6 kcal/mol
  N=COCO.OCO   barrier 48.0 ± 0.6 kcal/mol
  C=O.NC(O)OCO   barrier 48.7 ± 0.6 kcal/mol  (loss of formaldehyde)

---

Reactions of N[C@H]1SCC(=O)C[C@@H]1Cl
  N=CC(Cl)CC(=O)CS   barrier 54.7 ± 0.6 kcal/mol
  O[C@]12CS[C@H](N1)[C@@H](Cl)C2   barrier 55.7 ± 0.6 kcal/mol
  Cl.NC1C=CC(=O)CS1   barrier 59.0 ± 0.6 kcal/mol  (loss of hydrogen chloride)
  C=C(O)CC(Cl)C(N)=S   barrier 63.5 ± 0.6 kcal/mol
  [NH3+]C1SCC(=O)C[C-]1Cl   barrier 64.3 ± 0.6 kcal/mol  ([1,3] hydrogen shift)
  N[C@H]1SCC(O)=C[C@@H]1Cl   barrier 73.3 ± 0.6 kcal/mol  ([1,3] hydrogen shift)

---

Reactions of FC#CC#CN1NS1.OC1=C(F)N2CN12
  O=C1N2CN2C1(F)C(F)=C=C=C=N[NH2+][S-]   barrier 14.4 ± 1.1 kcal/mol
  O[C@]12C(N3NS3)=C=C=C(F)[C@@]1(F)N1CN12   barrier 18.4 ± 1.1 kcal/mol  ([4+2] cycloaddition)

---

Reactions of N#CCC(C#N)CO
  C=O.N#CCC=C=N   barrier 55.2 ± 0.6 kcal/mol  (loss of formaldehyde)
  C=C(C#N)CC#N.O   barrier 62.2 ± 0.6 kcal/mol  (loss of water)
  N#CC1COC(=N)C1   barrier 64.2 ± 0.6 kcal/mol
  C=C=N.N#C/C=C\O   barrier 72.9 ± 0.6 kcal/mol
  N#CCC1COC1=N   barrier 81.6 ± 0.6 kcal/mol
  N#CC(C=C=N)CO   barrier 94.6 ± 0.6 kcal/mol
  C=O.N#CCCC#N   barrier 98.1 ± 0.6 kcal/mol  (loss of formaldehyde)

---

Reactions of CO[N+](=O)[O-].N
  CO.N[N+](=O)[O-]   barrier 47.2 ± 0.4 kcal/mol
  CO[N+](N)([O-])O   barrier 62.0 ± 0.4 kcal/mol  (addition)
  CO[NH3+].O=N[O-]   barrier 74.1 ± 0.6 kcal/mol  (substitution at oxygen)

---

Reactions of CC(S)C#N
  C=CC#N.S   barrier 65.5 ± 2.0 kcal/mol  (loss of hydrogen sulfide)
  CC1SC1=N   barrier 67.2 ± 0.3 kcal/mol
  CC1N=C1S   barrier 81.2 ± 2.0 kcal/mol

---

Reactions of C[C@]1(O)CO[C@](O)(S)P1O
  CC(O)(CO)P(O)C(O)=S   barrier 36.2 ± 0.7 kcal/mol
  CC(O)(CO)P(O)C(=O)S   barrier 39.6 ± 0.7 kcal/mol
  CC1(O)COC(=S)P1O.O   barrier 41.2 ± 0.7 kcal/mol  (loss of water)

---

Reactions of C[C@H]1C(=C=O)O[C@]2(F)O[C@]12N
  CC1=C(N)C(O)(F)OC1=C=O   barrier 34.4 ± 0.8 kcal/mol